Easiest reactions found, calculated (gas phase, no zero-point energy; products apart; ±0.6 kcal/mol)

N=C=NSC(O)(F)CF
→ N=C=[NH+][S-].O=C(F)CF: barrier 26.0 kcal/mol   energy change 33.3 kcal/mol
→ NC#[N+][S-].O=C(F)CF: barrier 31.9 kcal/mol   energy change 18.4 kcal/mol
→ F.N=C=NSC(=O)CF: barrier 40.0 kcal/mol   energy change 3.2 kcal/mol
→ N=C=NS.O=C(F)CF: barrier 51.0 kcal/mol   energy change 9.1 kcal/mol
→ F.N=C=NS/C(O)=C\F: barrier 56.2 kcal/mol   energy change 21.2 kcal/mol